Computed activation energies (gas phase, electronic energies; ±0.6 kcal/mol)

Reactant: [BH3-]O/C(CCC#C)=[O+]\C
Product: BOC(CCC#C)OC
Barrier: 17.0 kcal/mol

Reactant: [BH3-]O/C(CCC#C)=[O+]\C
Product: BOC1(OC)CCC1=C
Barrier: 47.5 kcal/mol

Reactant: [BH3-]O/C(CCC#C)=[O+]\C
Product: BO[C@]12CC[C@H]1CCO2
Barrier: 58.9 kcal/mol